Isomers by computed energy, kJ/mol (gas phase, no zero-point energy; best shapes found; ±2 kJ/mol)

CC[C@@H](C)[Si@@H](N)C=N  0
CC[C@H]1C[C@@H](N)[Si@@H]1N  8
CCCCC(N)[SiH]=N  124

---

C=C/C(F)=C\NN=C  0
C=C=C(F)C(N)N=C  8
C/N=C\NCC#CF  65
C=C=C(F)C1NN1C  127
C=C=C(F)/C=[NH+]/[N-]C  145
C#C[C-](F)C1N[NH+]1C  361

---

C[C@]12CC[C@](C)(C1)NC2  0
C[C@H]1C[C@]2(C)CN[C@H]1C2  11
CC1=CCC(C)(CN)C1  32
C=C(CN)C/C(C)=C\C  104

---

C=C(CC(C)=O)NC  0
C=C(/C=C(/C)O)NC  26
C=C(/C=C(\C)O)NC  50
CNC1=CC(C)(O)C1  77
CN=C=CC(C)(C)O  80

---

CC1(C#N)CCC(=O)N1  0
CC1(C#N)CCC(O)=N1  42
CCC(C)(C#N)N=C=O  53
CC/C(C#N)=N/C(C)=O  98

---

OC[C@H]1CNC[C@@H](C=S)C1  0
OCS[C@H]1[C@H]2CNC[C@@H]1C2  42
C=NC[C@H]1CC[C@H]1SCO  91